Computed reactions, easiest found (electronic energies, gas phase; reactants and products apart; from a machine-learned potential)

reaction, barrier, reaction energy (kcal/mol)
O=C=C1[C@H]2C(=O)[C@@]12O -> O=CC1=CC(=O)C1=O | 27 ± 1 | -43 ± 1
O=C=C1[C@H]2C(=O)[C@@]12O -> O=C=CC=C=O.[C-]#[O+] | 47 ± 1 | -40 ± 1
CO[C@]1(C)CCCS[C@H]1O -> COC(C)(C=O)CCCS | 49 ± 1 | +13 ± 1
CO[C@]1(C)CCCS[C@H]1O -> C=CC[C@@](C)(OC)[C@H](O)S | 83 ± 1 | +22 ± 1
CO[C@]1(C)CCCS[C@H]1O -> CCCC(C)(OC)C(O)=S | 84 ± 2 | +6 ± 1
CO[C@]1(C)CCCS[C@H]1O -> COC(C)CCCSC=O | 93 ± 1 | +5 ± 1
CPC(C)=C=N.ON1CN2OC12 -> CPC1(C)C(=N)N1CN(O)C=O | 19 ± 1 | -76 ± 1
C=C(C)OC[C@H](C)[C@H](C)N -> C=C(C)C(C)N.CC(C)=O | 50 ± 1 | +3 ± 1
C=C(C)OC[C@H](C)[C@H](C)N -> C/C=C(/C)N.C=CC.C=O | 84 ± 1 | +37 ± 1
C=C(C)OC[C@H](C)[C@H](C)N -> C=C(C)OCCC.C=CN | 112 ± 1 | +21 ± 1
C=C(C)OC[C@H](C)[C@H](C)N -> C.C=C(C)OC/C(C)=C/N | 114 ± 1 | +20 ± 1
CC/C(CCO)=C(/O)Cl -> CCC(CCO)C(=O)Cl | 48 ± 1 | -15 ± 1
CC/C(CCO)=C(/O)Cl -> C=C(CC)C(O)Cl.C=O | 52 ± 1 | +23 ± 1
CC/C(CCO)=C(/O)Cl -> CCC(=C=O)CCO.Cl | 52 ± 1 | +15 ± 1
CC/C(CCO)=C(/O)Cl -> C=C/C(CC)=C(\O)Cl.O | 69 ± 1 | +11 ± 1
CC/C(CCO)=C(/O)Cl -> CC[C@H]1CCO[C@]1(O)Cl | 72 ± 1 | -16 ± 1
N#COC#C[C@@H]1[C@@H]2C[C@H]12 -> N#COC=C=CC1C=C1 | 47 ± 2 | -8 ± 1
CC(C)(F)S/C=C/Cl -> C=C(C)F.S=CCCl | 52 ± 1 | +25 ± 1
CC(C)(F)S/C=C/Cl -> C=C(C)S/C=C/Cl.F | 55 ± 1 | +17 ± 1
CC(C)(F)S/C=C/Cl -> CC(C)(F)C(Cl)C=S | 66 ± 2 | -2 ± 1
CC(C)(F)S/C=C/Cl -> C=C(C)F.S/C=C/Cl | 66 ± 1 | +25 ± 1
CC(C)(F)S/C=C/Cl -> C#CSC(C)(C)F.Cl | 76 ± 1 | +31 ± 1
CC(C)(F)S/C=C/Cl -> C[C@]1(F)C[C@H](CCl)S1 | 100 ± 1 | -7 ± 1
C1NC2CN1S2.O=C=C=C(O)Br -> O=C=C=C(Br)OC1CN(S)CN1 | 6 ± 1 | -30 ± 1
C=C1N(CC)C1(C)N=C=S -> C=C(/N=C/C)/C(C)=N\C=S | 34 ± 1 | -12 ± 1
C=C1N(CC)C1(C)N=C=S -> C=C(/N=C\C)/C(C)=N\C=S | 34 ± 1 | -10 ± 1
C=C1N(CC)C1(C)N=C=S -> C=C.CC1=NC1(C)N=C=S | 51 ± 1 | +14 ± 1
C/N=C(C#N)/N=C\N -> CN/C(C#N)=N\C=N | 9 ± 1 | +2 ± 1
N/C(CNO)=C(/P)C(F)=S -> F.N=C(CNO)C(P)=C=S | 28 ± 1 | +23 ± 1
N/C(CNO)=C(/P)C(F)=S -> N=C/C(N)=C(\P)C(F)=S.O | 55 ± 1 | -25 ± 1
FC1C[SiH2]1.O=CB(O)CF -> C=C[SiH2][OH+][B-](F)(C=O)CF | 21 ± 1 | -73 ± 1
FC1C[SiH2]1.O=CB(O)CF -> OB(CF)CO[Si@H]1C[C@H]1F | 38 ± 1 | -47 ± 1
FC1C[SiH2]1.O=CB(O)CF -> O=CB(CF)O[Si@H]1C[C@H]1F.[H][H] | 44 ± 1 | -14 ± 1